Calculated reactions, lowest barriers found (gas phase, no zero-point energy; reactants and products apart; closed-shell steps only)

Start: NC[C@H]1SCC[C@@H](S)N1O
- NCC1SCCC([S-])[NH+]1O: barrier 1.40 ± 0.03 eV, energy change 0.46 ± 0.03 eV
- NCC1N=C(S)CCS1.O: barrier 2.56 ± 0.03 eV, energy change -1.21 ± 0.03 eV
- NC[C@H](O)N1SCC[C@H]1S: barrier 2.56 ± 0.03 eV, energy change -0.91 ± 0.03 eV
- NCC(N=O)SCCCS: barrier 4.50 ± 0.03 eV, energy change 0.95 ± 0.03 eV

Start: C/N=C/CCN.N#CN1CC1F
- C=N[C@H](CCN)/N=C/N1C[C@@H]1F: barrier 1.69 ± 0.04 eV, energy change -0.45 ± 0.04 eV

Start: C#CC(C)=O.C=C(F)Cl
- CC1=C=CCC(F)(Cl)O1: barrier 1.38 ± 0.03 eV, energy change -0.47 ± 0.03 eV
- C#CC(=C)OC(C)(F)Cl: barrier 1.81 ± 0.03 eV, energy change -0.69 ± 0.03 eV
- C#CC(=C)OCC(F)Cl: barrier 2.11 ± 0.03 eV, energy change -0.28 ± 0.03 eV

Start: CN1C2=C1[C@](N)([SiH3])[C@H](O)C2
- C/N=C1/CC(O)C(N)=C1[SiH3]: barrier 0.17 ± 0.03 eV, energy change -4.18 ± 0.03 eV
- C[NH+]1C(CC=O)=C1[C-](N)[SiH3]: barrier 1.34 ± 0.03 eV, energy change -0.50 ± 0.03 eV

Start: C/N=C/C(N)N.CP1N=CCO1
- C=NC(C(N)N)N1CCOP1C: barrier 1.39 ± 0.04 eV, energy change -0.48 ± 0.04 eV

Start: CC1=CC(=O)C(O)O1
- CC(=O)/C=C(/O)C=O: barrier 1.29 ± 0.02 eV, energy change 0.20 ± 0.02 eV
- CC(=O)/C=C1/OC1O: barrier 1.72 ± 0.02 eV, energy change 1.48 ± 0.02 eV
- CC(=O)CC(=O)C=O: barrier 2.11 ± 0.01 eV, energy change 0.22 ± 0.02 eV
- C/C(O)=C/C(=O)C=O: barrier 2.26 ± 0.01 eV, energy change 0.00 ± 0.01 eV
- Cc1cc(O)c(O)o1: barrier 3.44 ± 0.01 eV, energy change 0.40 ± 0.01 eV
- CC1=C=C(O)C(O)O1: barrier 3.52 ± 0.01 eV, energy change 2.39 ± 0.02 eV

Start: O=C1NC=CCC1=S
- N=CC1CC(=C=O)S1: barrier 2.82 ± 0.02 eV, energy change 1.65 ± 0.02 eV
- O=C1N=C[C@H]2C[C@@]12S: barrier 3.40 ± 0.02 eV, energy change 0.68 ± 0.02 eV
- S=C1C[C@H]2O[C@]13N[C@@H]23: barrier 4.61 ± 0.09 eV, energy change 4.22 ± 0.03 eV

Start: CC(CN)C(=O)CSN
- C=C(O)C(C)CN.N=S: barrier 1.99 ± 0.03 eV, energy change 2.15 ± 0.03 eV
- CC(CN)C(=O)C=S.N: barrier 2.07 ± 0.03 eV, energy change 0.56 ± 0.03 eV
- C/C=C(/O)CSN.C=N: barrier 2.11 ± 0.03 eV, energy change 1.43 ± 0.03 eV
- C/C=C/N.NSCC=O: barrier 2.90 ± 0.03 eV, energy change 1.15 ± 0.03 eV

Start: CCC(F)(Cl)CON
- CC/C(F)=C\ON.Cl: barrier 2.37 ± 0.02 eV, energy change 0.97 ± 0.02 eV
- C/C=C(\F)CON.Cl: barrier 2.47 ± 0.02 eV, energy change 0.89 ± 0.02 eV
- CC/C(F)=C/ON.Cl: barrier 2.50 ± 0.02 eV, energy change 0.93 ± 0.02 eV
- CCC(F)(Cl)[CH-]O[NH3+]: barrier 2.75 ± 0.02 eV, energy change 2.73 ± 0.02 eV
- C/C=C(\Cl)CON.F: barrier 2.85 ± 0.02 eV, energy change 0.67 ± 0.02 eV
- CC/C(Cl)=C/ON.F: barrier 2.93 ± 0.02 eV, energy change 0.62 ± 0.03 eV
- CCC(Cl)(CF)ON: barrier 3.32 ± 0.03 eV, energy change 0.00 ± 0.02 eV

Start: CC#CP(C)C.SCN1COC1
- C/C(=C\P(C)C)SCN1COC1: barrier 2.11 ± 0.04 eV, energy change -1.40 ± 0.04 eV
- C/C(=C\SCN1COC1)P(C)C: barrier 2.63 ± 0.09 eV, energy change -1.36 ± 0.04 eV

Start: CCC(C)/C(C)=C\CO
- C=C/C(C)=C(/C)CC.O: barrier 3.00 ± 0.02 eV, energy change 0.29 ± 0.02 eV
- CC[C@H](C)[C@H](C)[C@@H]1CO1: barrier 3.24 ± 0.02 eV, energy change 0.46 ± 0.02 eV
- C=C(C)C(C)CC.C=O: barrier 3.24 ± 0.09 eV, energy change 0.74 ± 0.02 eV
- C=C.CC/C(C)=C\CO: barrier 4.81 ± 0.02 eV, energy change 1.09 ± 0.02 eV

Start: CC1(C(N)C(=O)F)CC1
- CC1(C(N)=C=O)CC1.F: barrier 2.65 ± 0.03 eV, energy change 1.53 ± 0.03 eV
- C/C(=C/N)CCC(=O)F: barrier 2.86 ± 0.03 eV, energy change -0.55 ± 0.03 eV
- C/C(=C\N)CCC(=O)F: barrier 2.98 ± 0.09 eV, energy change -0.43 ± 0.03 eV
- CC/C(C)=C(/N)C(=O)F: barrier 3.08 ± 0.09 eV, energy change -0.51 ± 0.03 eV
- CC1([C@H]2N[C@]2(O)F)CC1: barrier 3.14 ± 0.03 eV, energy change 1.35 ± 0.03 eV
- CC1(/C(N)=C(\O)F)CC1: barrier 3.50 ± 0.03 eV, energy change 0.94 ± 0.03 eV